Calculated reactions, lowest barriers found (electronic energies, gas phase; products apart; closed-shell steps only)

reaction, reaction energy, barrier (kcal/mol)
C=CC(OC=N)[N+](=O)[O-] >> N=CO/C=C/CON=O  1.8 ± 0.6  38.1 ± 0.6
C=CC(OC=N)[N+](=O)[O-] >> N=CO/C=C\CON=O  1.9 ± 0.6  41.3 ± 0.6
C=CC(OC=N)[N+](=O)[O-] >> C=CC(OC=N)ON=O  -1.2 ± 0.6  52.6 ± 0.7
C=CC(OC=N)[N+](=O)[O-] >> C=CC=O.N=CON=O  10.8 ± 0.6  55.7 ± 0.7
C=CC(OC=N)[N+](=O)[O-] >> C=CC1OC=N[N+]1([O-])O  29.9 ± 0.6  60.3 ± 0.6
C=CC(OC=N)[N+](=O)[O-] >> C=C/C(OC=N)=[N+](/[O-])O  12.2 ± 0.6  65.9 ± 0.6
C=CC(OC=N)B(O)O >> C=C[C@H]1O[C@H](N)OB1O  0.5 ± 0.6  37.1 ± 0.6
C=CC(OC=N)B(O)O >> O=CNC/C=C/B(O)O  -16.6 ± 0.6  37.2 ± 0.6
C=CC(OC=N)B(O)O >> C/C=C/B(O)O.N=C=O  -11.3 ± 0.6  48.4 ± 0.6
C=CC(OC=N)B(O)O >> C#N.C=CC(O)B(O)O  11.3 ± 0.6  65.0 ± 0.6
C=CC(OC=N)B(O)O >> N=COC1CCOB1O  -7.2 ± 0.6  80.2 ± 0.6
C=CC(OC=N)c1ccncc1 >> O=CNC/C=C\c1ccncc1  -17.1 ± 0.8  43.0 ± 0.8
C=CC(OC=N)c1ccncc1 >> C/C=C/c1ccncc1.N=C=O  -13.7 ± 0.8  49.1 ± 0.8
C=CC(OC=N)c1ccncc1 >> C=C/C=C1\C=CN=CC1NC=O  9.9 ± 0.8  50.6 ± 0.8
C=CC(OC=N)c1ccncc1 >> C/C=C\c1ccncc1.N=C=O  -11.6 ± 0.8  52.2 ± 0.9
C=CC(OC=N)c1ccncc1 >> N=COC1(c2ccncc2)CC1  5.6 ± 0.8  71.6 ± 0.8
C=CC(OC=N)c1ccncc1 >> C1=NCCC(c2ccncc2)O1  -15.3 ± 0.8  99.5 ± 0.8
C=CC(OC=N)c1ccncc1 >> C=C/C(OC=N)=C1\C=CN=CC1  24.4 ± 0.8  100.1 ± 2.2
C=CC(CC(=O)O)OC=N >> O=CNC/C=C/CC(=O)O  -15.3 ± 0.7  38.7 ± 0.7
C=CC(CC(=O)O)OC=N >> C/C=C/CC(=O)O.N=C=O  -9.4 ± 0.7  51.0 ± 0.7
C=CC(CC(=O)O)OC=N >> C[C@H]1OC(=O)C[C@H]1OC=N  -11.1 ± 0.7  57.8 ± 0.7
C=CC(CC(=O)O)OC=N >> C[C@H]1OC(=O)C[C@@H]1OC=N  -11.3 ± 0.7  59.7 ± 0.7
C=CC(CC(=O)O)OC=N >> N=COC1CCOC(=O)C1  -6.5 ± 0.7  65.5 ± 0.7
C=CC(CC(=O)O)OC=N >> C#N.C=CC(O)CC(=O)O  10.7 ± 0.7  68.8 ± 0.7
C=CC(CC(=O)O)OC=N >> C[C@H]1OC(O)=C[C@H]1OC=N  11.0 ± 0.7  76.6 ± 0.7
C=CC(CC(=O)O)OC=N >> C=CC(C)OC=N.O=C=O  -5.5 ± 0.7  82.7 ± 0.7
C=CC(CCl)OC=N >> O=CNC/C=C/CCl  -15.9 ± 0.6  41.6 ± 0.6
C=CC(CCl)OC=N >> C=C/C=C/Cl.NC=O  0.5 ± 0.6  45.9 ± 0.6
C=CC(CCl)OC=N >> C=C/C=C\Cl.NC=O  0.1 ± 0.6  47.0 ± 0.6
C=CC(CCl)OC=N >> C=CC(CCl)NC=O  -15.4 ± 0.6  48.2 ± 0.6
C=CC(CCl)OC=N >> C/C=C/CCl.N=C=O  -10.4 ± 0.6  51.3 ± 0.6
C=CC(CCl)OC=N >> C[C@H]1N=CO[C@@H]1CCl  -17.7 ± 0.6  58.3 ± 0.6
C=CC(CCl)OC=N >> C=C=CCCl.NC=O  14.8 ± 0.6  60.0 ± 0.6
C=CC(CCl)OC=N >> C=CC(=C)OC=N.Cl  16.0 ± 0.6  64.3 ± 0.6
C=CC(OC=N)N(C)C >> C=CC(NC=O)N(C)C  -12.8 ± 0.6  22.4 ± 0.7
C=CC(OC=N)N(C)C >> C/C=C/N(C)C.N=C=O  -9.9 ± 0.6  36.8 ± 0.7
C=CC(OC=N)N(C)C >> C[C@H]1N=CO[C@H]1N(C)C  -16.8 ± 0.6  59.0 ± 0.6
C=CC(OC=N)N(C)C >> C=CC=N.CN(C)C=O  -2.4 ± 0.6  77.2 ± 0.6
C=CC(OC=N)c1ccc(N)cc1 >> C=CC(=O)c1ccc(N)cc1.[CH]N  49.2 ± 0.9  88.0 ± 0.9
C=CC(OC=N)c1ccc(N)cc1 >> C=C/C(OC=N)=C1/C=CC(N)=CC1  26.5 ± 0.9  93.3 ± 0.9
C=CC(OC=N)c1ccc(N)cc1 >> Nc1ccc(C2CCN=CO2)cc1  -15.2 ± 0.9  99.7 ± 0.9
C=CC(CN)OC=N >> NC/C=C/CNC=O  -14.9 ± 0.6  37.4 ± 0.6
C=CC(CN)OC=N >> C=CC(O)CNC=N  -6.1 ± 0.6  48.9 ± 0.6
C=CC(CN)OC=N >> C/C=C\OC=N.C=N  21.6 ± 0.6  54.3 ± 0.6
C=CC(CN)OC=N >> C=CC(O)CN.[C-]#[NH+]  25.8 ± 0.6  75.8 ± 0.6
C=CC(CN)OC=N >> C=C=CCN.N=CO  25.7 ± 0.6  76.9 ± 0.6